Loss of hydrogen fluoride, calculated (gas phase, no zero-point energy; closed-shell steps only; machine-learned potential)

barrier in kcal/mol
C=C=N/N=C\CC(N)(N)F>>C=C=N/N=C\CC(=N)N.F  22.9 ± 0.7
CC/C(O)=C(\C)C(C)(F)F>>CCC(=O)/C(C)=C(\C)F.F  27.5 ± 0.7
C[C@H]1NN[C@](F)(Cl)O1>>C/C=N/NC(=O)Cl.F  38.3 ± 0.6
NC1(F)C[SiH2]CN1>>F.NC1=[NH+]C[SiH-]C1  38.8 ± 0.5
C[C@H]1C[C@H](F)NO1>>CC1CC=NO1.F  43.3 ± 0.5
CCC(N)(F)C(C)=O>>CCC(=N)C(C)=O.F  44.4 ± 0.6
FC1(OCBr)CCNC1>>BrCOC1=CCNC1.F  52.3 ± 0.6
C[C@]1(F)CC[C@@](O)(F)O[C@@H]1Br>>C[C@]1(F)CC=C(O)O[C@@H]1Br.F  55.3 ± 0.8
CC(F)BN>>C=CBN.F  55.3 ± 0.3
C#CC(=O)CCF>>C#CC(=O)C=C.F  58.8 ± 0.5
OC1=NCCC1CF>>C=C1CCN=C1O.F  62.1 ± 0.6
CC1=C([C@H](C)[C@](C)(F)Cl)NC1>>C=C(Cl)C(C)C1=C(C)CN1.F  63.4 ± 0.8
C[C@H](F)[C@@](C)(N)O>>C=CC(C)(N)O.F  63.8 ± 0.5
C[C@]1(F)CC[C@@](O)(F)O[C@@H]1Br>>CC1=C(Br)OC(O)(F)CC1.F  66.0 ± 0.8
COC(C)(C)CCF>>CC1(C)CCCO1.F  84.8 ± 0.6